Hydrogen shift, carried by another molecule, calculated barrier and reaction energy (gas phase, electronic energies; reactants and products apart; ±0.8 kcal/mol)

barrier, reaction energy in kcal/mol
- CN1CC1[SiH3].OC1=C2NC12Cl → CN1CC1[SiH3].O=C1[C@H]2N[C@@]12Cl: -3.4, -22.5
- FC1(F)CNC1.N/C(Br)=C/Cl → FC1(F)CNC1.N=C(Br)CCl: 27.6, -7.9
- CB1CCOC1.ON1[C]C=CC1 → CB1CCOC1.ON1[C]CC=C1: 33.3, 0.1
- C[C@H]1NC[C@@H]1S.NC#CS → C[C@H]1NC[C@@H]1S.NC=C=S: 38.3, -9.2